Calculated reaction energies (electronic energies, gas phase; relative to the pair in contact; products in contact; from a machine-learned potential, ±0.9 kcal/mol)

reactant: NC(=O)[CH2:1]OP(=O)(O)O.O=[N+]=[O:2]
product: NC(=O)/[CH:1]=[O+]\P(=O)(O)O.O=N[OH:2]
bonds: broken C1–H3; formed H3–O2
reaction energy: -10.4 kcal/mol